Calculated reactions and barriers (gas phase, electronic energies)

reactant: PN=[C:1]=[CH:2][SH:3]
product: P/N=[C:1]1/[CH2:2][S:3]1
bonds: broken S3-H4; formed C1-S3, C2-H4
reaction energy: -22 ± 1 kJ/mol
barrier: 182 ± 2 kJ/mol

reactant: P[N:1]=C=C[SH:2]
product: P[NH+:1]=C=C[S-:2]
bonds: broken S2-H3; formed N1-H3
reaction energy: 104 ± 1 kJ/mol
barrier: 193 ± 2 kJ/mol

reactant: S[CH:2]=C=N[PH2:1]
product: S[CH2:2][C]N=[PH:1]
bonds: broken P1-H3; formed C2-H3
reaction energy: 33 ± 2 kJ/mol
barrier: 201 ± 1 kJ/mol

reactant: SC=[C:2]=N[PH2:1]
product: S/C=[CH:2]\N=[PH:1]
bonds: broken P1-H3; formed C2-H3
reaction energy: -35 ± 1 kJ/mol
barrier: 218 ± 2 kJ/mol

reactant: PN=[C:1]=C[SH:2]
product: [PH2]#[N+]/[CH:1]=C/[S-:2]
bonds: broken S2-H3; formed C1-H3
reaction energy: -31 ± 1 kJ/mol
barrier: 236 ± 8 kJ/mol